Computed reactions, easiest found (electronic energies, gas phase; reactants and products apart; closed-shell steps only; from a machine-learned potential)

**C/C(N=S)=C(/Cl)N=O**

| product | barrier (kcal/mol) | reaction energy (kcal/mol) |
|---|---|---|
| CC(=C=N[O-])/N=[S+]\Cl | 15.8 ± 2.2 | -22.6 ± 2.1 |
| S/N=C1\CON=C1Cl | 27.2 ± 2.1 | -35.2 ± 2.1 |
| C=C(N=S)/C(Cl)=N\O | 28.2 ± 2.1 | -4.0 ± 2.1 |
| [O-][N+]1=C(Cl)/C(=N/S)C1 | 30.8 ± 2.1 | -12.6 ± 2.1 |

---

**C1=C2CCSCC12**

| product | barrier (kcal/mol) | reaction energy (kcal/mol) |
|---|---|---|
| C=C1C=CSCC1 | 61.0 ± 0.5 | -42.4 ± 0.5 |
| CSCC=C1C=C1 | 85.4 ± 0.6 | 20.7 ± 0.5 |

---

**C=C[C@@]1(O)C[C@H]1N=O**

| product | barrier (kcal/mol) | reaction energy (kcal/mol) |
|---|---|---|
| C=C=C(O)C/C=N\O | 26.0 ± 0.6 | -9.1 ± 0.6 |
| C=CC(=O)C/C=N/O | 33.3 ± 0.6 | -33.8 ± 0.6 |
| C=CC1(O)C/C1=N/O | 60.9 ± 0.6 | 1.7 ± 0.6 |

---

**C=CC1=CNO1**

| product | barrier (kcal/mol) | reaction energy (kcal/mol) |
|---|---|---|
| C=CC(=O)C=N | 18.8 ± 0.4 | -58.0 ± 0.4 |
| C1=C2ONC2C1 | 61.7 ± 0.4 | 44.2 ± 0.4 |
| C=CC1[C]NO1 | 63.4 ± 0.4 | 32.5 ± 0.4 |

---

**CC1CCN=C(/N=C/N)S1**

| product | barrier (kcal/mol) | reaction energy (kcal/mol) |
|---|---|---|
| C=CC.C=NC(=S)/N=C/N | 55.2 ± 0.7 | 44.1 ± 0.7 |
| C/C=C\C/N=C(S)/N=C/N | 78.0 ± 2.1 | 22.4 ± 0.7 |
| CC1CC=N/C(=N\CN)S1 | 78.2 ± 0.8 | 16.7 ± 0.7 |

---

**CC(=O)C(C)=O.FC(Br)CCl**

| product | barrier (kcal/mol) | reaction energy (kcal/mol) |
|---|---|---|
| CC(=O)[C@@](C)(Br)O[C@@H](F)CCl | 61.8 ± 0.8 | -11.8 ± 0.8 |
| CC(=O)[C@@](C)(F)O[C@H](Br)CCl | 68.6 ± 0.8 | -10.9 ± 0.8 |

---

**O=C1CC=C1Cl.OC/C(O)=C/Cl**

| product | barrier (kcal/mol) | reaction energy (kcal/mol) |
|---|---|---|
| O=C(CO)[C@@H](Cl)[C@]1(O)CC=C1Cl | 24.9 ± 0.8 | -20.4 ± 0.8 |
| O=C1C[C@@H]([C@H](Cl)/C(O)=C\O)[C@@H]1Cl | 30.9 ± 0.8 | -25.1 ± 0.8 |
| O=C(CO)[C@@H](Cl)[C@]1(Cl)CCC1=O | 32.7 ± 0.8 | -31.9 ± 0.8 |
| OC/C(=C/Cl)OC1(O)CC=C1Cl | 39.5 ± 0.8 | -4.7 ± 0.8 |
| OC[C@@]1(O)OC2=C(Cl)[C@@H](C2)[C@@H]1Cl | 44.2 ± 0.9 | 31.4 ± 0.8 |
| O=C1C[C@@H](OC/C(O)=C/Cl)[C@@H]1Cl | 50.4 ± 0.8 | -17.1 ± 0.8 |
| O=C1CC=C(Cl)[C@@](O)(CO)[C@@H]1Cl | 52.5 ± 0.8 | -47.1 ± 0.8 |

---

**CCC(O)(C=S)SNC**

| product | barrier (kcal/mol) | reaction energy (kcal/mol) |
|---|---|---|
| CC/C(O)=C/S.CN=S | 30.0 ± 0.6 | 32.3 ± 2.1 |
| C=C.CNS/C(O)=C/S | 50.3 ± 0.6 | 27.2 ± 0.6 |